Calculated relative energies of isomers, kcal/mol (electronic energies, gas phase; best shapes found; from a machine-learned potential, ±0.6 kcal/mol)

isomer,energy
C[C@H]1CC[C@@H](c2cccs2)CC1,0.0
C[C@@H]1CC[C@H]2[C@@H](C1)[C@]21C=CCS1,28.7
CC1CCC(=C=C/C=C\S)CC1,45.5

isomer,energy
CNC(=O)C(O)S,0.0
C/N=C(/O)C(O)S,17.6
CN/C(O)=C(\O)S,24.0
C[NH2+]C(=O)C(O)[S-],31.8

isomer,energy
N=C1CCC2=C1[C@@H](Br)[C@@H](Cl)N2,0.0
N=C1CCC(=N)C1=C(Br)CCl,10.5
N#CCCC(=N)/C=C(\Br)CCl,11.7
CCC(=N)/C(C#N)=C(/Br)CCl,12.9
C=C(Br)C1=C(NCl)CCC1=N,33.0

isomer,energy
C1CC2CNCC2=N1,0.0
C=C1NCCC1C=N,4.4
C=NCC1=NCCC1,7.0
C1=C2NCCC2CN1,8.0
C=NC1CNCC1=C,19.2
C1C[C@@H]2CN3C[C@@]23N1,33.2